Lowest calculated barriers found (gas phase, electronic energies; reactants and products apart; closed-shell steps only)

reactant: C[C@@H]1CC[C@@H](O)S[C@]1(C)Cl
product: C[C@H]1S[C@H](O)CC[C@@]1(C)Cl
reaction energy: -0.1 ± 0.7 kcal/mol
barrier: 56.3 ± 0.7 kcal/mol

reactant: C[C@@H]1CC[C@@H](O)S[C@]1(C)Cl
product: C[C@H](CCC=O)[C@](C)(S)Cl
reaction energy: +13.8 ± 0.7 kcal/mol
barrier: 63.0 ± 0.7 kcal/mol

reactant: C[C@@H]1CC[C@@H](O)S[C@]1(C)Cl
product: C[C@@H]1CC=CS[C@]1(C)Cl.O
reaction energy: +11.1 ± 0.7 kcal/mol
barrier: 70.8 ± 0.7 kcal/mol

reactant: C[C@@H]1CC[C@@H](O)S[C@]1(C)Cl
product: C=C(Cl)[C@H](C)CC[C@@H](O)S
reaction energy: +20.9 ± 0.7 kcal/mol
barrier: 75.3 ± 2.1 kcal/mol

reactant: C[C@@H]1CC[C@@H](O)S[C@]1(C)Cl
product: CC[C@@H](C)[C@@](C)(Cl)SC=O
reaction energy: +8.2 ± 0.7 kcal/mol
barrier: 91.7 ± 0.7 kcal/mol

reactant: O=N[C@@H]1[C@H]2CO[C@@H]1N2
product: O/N=C\C1COC=N1
reaction energy: -46.3 ± 0.6 kcal/mol
barrier: 16.1 ± 0.6 kcal/mol

reactant: O=N[C@@H]1[C@H]2CO[C@@H]1N2
product: [O-]/[NH+]=C/C1COC=N1
reaction energy: -34.3 ± 0.6 kcal/mol
barrier: 20.0 ± 0.6 kcal/mol

reactant: O=N[C@@H]1[C@H]2CO[C@@H]1N2
product: O/N=C\C1N=CCO1
reaction energy: -36.1 ± 0.6 kcal/mol
barrier: 21.9 ± 0.6 kcal/mol

reactant: O=N[C@@H]1[C@H]2CO[C@@H]1N2
product: [O-][N+]1=C[C@H]2N[C@@H]1CO2
reaction energy: -25.1 ± 0.6 kcal/mol
barrier: 24.9 ± 0.6 kcal/mol

reactant: O=N[C@@H]1[C@H]2CO[C@@H]1N2
product: O=N[C@H]1C=N[C@@H]1CO
reaction energy: -3.0 ± 0.6 kcal/mol
barrier: 53.8 ± 0.6 kcal/mol

reactant: C=C(N)/C=C\S.FCC#CN=S
product: C=C(N)[C@@H]1SN=C=C(CF)[C@@H]1S
reaction energy: -44.8 ± 2.2 kcal/mol
barrier: 7.2 ± 2.2 kcal/mol